Computed reactions and their energies (gas phase, electronic energies; relative to the pair in contact; products in contact; machine-learned potential, ±2 kJ/mol)

reactant: C=C(C)C(F)F.[OH-]
product: C=C(C)[C-](F)F.O
reaction energy: 23 kJ/mol

reactant: C=C(C)C(F)F.[OH-]
product: C=C([CH2-])C(F)F.O
reaction energy: 3 kJ/mol

reactant: C=C(C)C(F)F.[OH-]
product: O.[CH-]=C(C)C(F)F
reaction energy: 30 kJ/mol

reactant: C=C(C)C(F)F.[OH-]
product: [CH2-]C(C)(O)C(F)F
reaction energy: 42 kJ/mol

reactant: C=C(C)C(F)F.[OH-]
product: C[C-](CO)C(F)F
reaction energy: 10 kJ/mol